Loss of ammonia, calculated (gas phase, electronic energies; products apart; closed-shell steps only)

reaction energy, barrier in kcal/mol
CCC(CC)ON>>CCC(C)C=O.N  -31.1 ± 0.5  69.6 ± 2.1
CC(=O)C(C)(N)N>>CC(=N)C(C)=O.N  +11.3 ± 0.5  52.9 ± 0.5
C[C@H](N)[C@@](C)(N)C(N)N>>C=C(C(C)N)C(N)N.N  +20.0 ± 0.6  81.4 ± 0.6
C=CNC(C)(C(=C)C)C(N)N>>C=CNC(C)(C=N)C(=C)C.N  +15.0 ± 0.8  64.5 ± 0.8
N=C(Cl)N=C=NC(S)CON>>N.N=C(Cl)N=C=NC(S)C=O  -28.9 ± 0.8  66.5 ± 0.8
CCC=C=C(O)C(C)(N)O>>CCC#C/C(O)=C(/C)O.N  +14.1 ± 0.7  60.4 ± 0.8
C[C@]1(N)N=C[C@H](O)O1>>Cc1ncc(O)o1.N  +4.2 ± 0.6  56.8 ± 0.7
CCOC(=C=S)C(N)(O)CC>>CCOC(=C=S)C(=O)CC.N  +6.2 ± 0.8  43.4 ± 0.8
CNC(C)(N)CC(=O)F>>CN/C(C)=C/C(=O)F.N  +4.7 ± 0.6  53.8 ± 0.6
C=C=C(C#N)C(N)CCl>>C#C/C(C#N)=C\CCl.N  +17.9 ± 0.6  51.3 ± 0.7